Loss of carbon dioxide, calculated barrier and reaction energy (gas phase, no zero-point energy; products apart; closed-shell steps only)

barrier, reaction energy in kJ/mol
CC(CC=O)OC(=O)CC(=O)O → C=C(O)OC(C)CC=O.O=C=O: 143 ± 2, +70 ± 2
CC(=O)OC(C)CCC(=O)O → CCC(C)OC(C)=O.O=C=O: 320 ± 2, -19 ± 2
CC(CC(F)(F)F)OC(=O)CCC(=O)O → CCC(=O)OC(C)CC(F)(F)F.O=C=O: 324 ± 4, -21 ± 4
CC(CCF)OC(=O)CCC(=O)O → CCC(=O)OC(C)CCF.O=C=O: 342 ± 4, -19 ± 4
CC(CCC(=O)O)OC(=O)CCN → CCC(C)OC(=O)CCN.O=C=O: 350 ± 4, -17 ± 4
CC(C)OC(=O)CC(=O)O → C=C(O)OC(C)C.O=C=O: 139 ± 2, +81 ± 2